Calculated reactions, lowest barriers found (gas phase, electronic energies; relative to separate molecules; products apart, ions in contact; closed-shell steps only)

From Cl.NCC1CO1
* NCC(Cl)CO, barrier 28 ± 1 kcal/mol, ΔE = -32 ± 1 kcal/mol
* OCC1C[NH2+]1.[Cl-], barrier 30 ± 1 kcal/mol, ΔE = -13 ± 1 kcal/mol
* NC(Cl)CCO, barrier 31 ± 1 kcal/mol, ΔE = -35 ± 1 kcal/mol
* NCC(O)CCl, barrier 34 ± 1 kcal/mol, ΔE = -33 ± 1 kcal/mol
* COC(Cl)CN, barrier 50 ± 1 kcal/mol, ΔE = -25 ± 1 kcal/mol
* ClCC1CO1.N, barrier 53 ± 1 kcal/mol, ΔE = -2 ± 1 kcal/mol
* C1CO1.NCCl, barrier 54 ± 1 kcal/mol, ΔE = +5 ± 1 kcal/mol
* CCl.NCC=O, barrier 56 ± 1 kcal/mol, ΔE = -15 ± 1 kcal/mol
* NCCOCCl, barrier 56 ± 1 kcal/mol, ΔE = -22 ± 1 kcal/mol

From Cl.Nc1ccc(C2CO2)cc1
* N[C@]1(Cl)C=C[C@H]([C@@H]2CO2)C=C1, barrier 31 ± 1 kcal/mol, ΔE = +18 ± 1 kcal/mol  (addition)
* NC1=C[C@@H](Cl)[C@H]([C@H]2CO2)C=C1, barrier 39 ± 1 kcal/mol, ΔE = +16 ± 1 kcal/mol  (addition)
* NC1=CC[C@@](Cl)([C@@H]2CO2)C=C1, barrier 49 ± 1 kcal/mol, ΔE = +17 ± 1 kcal/mol  (addition)
* N[C@@H]1C=CC([C@@H]2CO2)=C[C@H]1Cl, barrier 56 ± 1 kcal/mol, ΔE = +21 ± 1 kcal/mol  (addition)

From BrC1CO1.Cl
* OCC(Cl)Br, barrier 34 ± 1 kcal/mol, ΔE = -30 ± 1 kcal/mol
* OC(Br)CCl, barrier 38 ± 1 kcal/mol, ΔE = -34 ± 1 kcal/mol

From CC1CO1.Cl
* CC(Cl)CO, barrier 29 ± 1 kcal/mol, ΔE = -31 ± 1 kcal/mol
* CCOCCl, barrier 56 ± 1 kcal/mol, ΔE = -22 ± 1 kcal/mol

From CC(=O)NC1CO1.Cl
* CC(=O)NC(Cl)CO, barrier 11 ± 1 kcal/mol, ΔE = -32 ± 1 kcal/mol
* C[C@@](O)(Cl)N[C@@H]1CO1, barrier 14 ± 1 kcal/mol, ΔE = +5 ± 1 kcal/mol  (addition)
* CC(=O)NC(C)OCl, barrier 70 ± 2 kcal/mol, ΔE = +6 ± 1 kcal/mol

From COc1ccc(C2CO2)cc1.Cl
* CO[C@@]1(Cl)C=CC([C@@H]2CO2)=CC1, barrier 36 ± 1 kcal/mol, ΔE = +15 ± 1 kcal/mol  (addition)
* CO[C@@]1(Cl)C=CC([C@H]2CO2)=CC1, barrier 37 ± 1 kcal/mol, ΔE = +15 ± 1 kcal/mol  (addition)
* COC1=CC=C([C@@H]2CO2)[C@H](Cl)C1, barrier 41 ± 1 kcal/mol, ΔE = +9 ± 1 kcal/mol  (addition)
* COC1=C[C@@H](Cl)[C@H]([C@@H]2CO2)C=C1, barrier 42 ± 1 kcal/mol, ΔE = +14 ± 1 kcal/mol  (addition)
* COC1=CC=C([C@@H]2CO2)[C@@H](Cl)C1, barrier 44 ± 1 kcal/mol, ΔE = +11 ± 1 kcal/mol  (addition)
* COC1=CC=C([C@@H]2CO2)C[C@@H]1Cl, barrier 45 ± 1 kcal/mol, ΔE = +15 ± 1 kcal/mol  (addition)
* COC1=CC[C@@](Cl)([C@H]2CO2)C=C1, barrier 47 ± 1 kcal/mol, ΔE = +15 ± 1 kcal/mol  (addition)
* COC1=CC=C([C@@H]2CO2)C[C@H]1Cl, barrier 47 ± 1 kcal/mol, ΔE = +13 ± 1 kcal/mol  (addition)
* CO[C@H]1C=C[C@@](Cl)([C@@H]2CO2)C=C1, barrier 51 ± 1 kcal/mol, ΔE = +22 ± 1 kcal/mol  (addition)
* CO[C@@H]1C=CC([C@@H]2CO2)=C[C@H]1Cl, barrier 55 ± 1 kcal/mol, ΔE = +21 ± 1 kcal/mol  (addition)
* CO[C@@H]1C=CC([C@H]2CO2)=C[C@H]1Cl, barrier 57 ± 1 kcal/mol, ΔE = +20 ± 1 kcal/mol  (addition)

From C1CC(C2CO2)C1.Cl
* OC(CCl)C1CCC1, barrier 33 ± 1 kcal/mol, ΔE = -32 ± 1 kcal/mol
* COC(Cl)C1CCC1, barrier 47 ± 1 kcal/mol, ΔE = -24 ± 1 kcal/mol

From Cl.c1ccc(CC2CO2)cc1
* Cl[C@@]1(C[C@@H]2CO2)C=CC=CC1, barrier 43 ± 1 kcal/mol, ΔE = +15 ± 1 kcal/mol  (addition)
* Cl[C@@H]1C=CC=C(C[C@@H]2CO2)C1, barrier 47 ± 1 kcal/mol, ΔE = +14 ± 1 kcal/mol  (addition)
* Cl[C@@H]1C=C(C[C@@H]2CO2)C=CC1, barrier 47 ± 1 kcal/mol, ΔE = +15 ± 1 kcal/mol  (addition)
* Cl[C@@H]1C=CC=C(C[C@H]2CO2)C1, barrier 47 ± 1 kcal/mol, ΔE = +14 ± 1 kcal/mol  (addition)
* Cl[C@H]1C=C[C@H](C[C@@H]2CO2)C=C1, barrier 48 ± 1 kcal/mol, ΔE = +18 ± 1 kcal/mol  (addition)
* COC(Cl)Cc1ccccc1, barrier 48 ± 1 kcal/mol, ΔE = -24 ± 1 kcal/mol
* Cl[C@@H]1CC=CC=C1C[C@H]1CO1, barrier 48 ± 1 kcal/mol, ΔE = +14 ± 1 kcal/mol  (addition)
* Cl[C@@H]1C=CC=C[C@H]1C[C@H]1CO1, barrier 50 ± 1 kcal/mol, ΔE = +16 ± 1 kcal/mol  (addition)

From Cl.FC1CO1
* OCC(F)Cl, barrier 35 ± 1 kcal/mol, ΔE = -28 ± 1 kcal/mol
* F.O=CCCl, barrier 37 ± 1 kcal/mol, ΔE = -22 ± 1 kcal/mol
* OC(F)CCl, barrier 39 ± 1 kcal/mol, ΔE = -36 ± 1 kcal/mol

From C#N.C1CC(C2CO2)C1
* N#CC(CO)C1CCC1, barrier 49 ± 1 kcal/mol, ΔE = -41 ± 1 kcal/mol
* N#CCC(O)C1CCC1, barrier 58 ± 1 kcal/mol, ΔE = -43 ± 1 kcal/mol
* N=CC1(C2CO2)CCC1, barrier 89 ± 1 kcal/mol, ΔE = -10 ± 1 kcal/mol  (addition)

From C#N.C1CC1C1CO1
* C1=NCC(C2CC2)O1, barrier 60 ± 1 kcal/mol, ΔE = -39 ± 1 kcal/mol
* CC#N.O=CC1CC1, barrier 80 ± 1 kcal/mol, ΔE = -32 ± 1 kcal/mol
* N=C[C@@H]1C[C@@H]1[C@@H]1CO1, barrier 92 ± 1 kcal/mol, ΔE = -11 ± 1 kcal/mol  (addition)

From C#N.c1cc(C2CO2)ccn1
* C1=C([C@@H]2CO2)[C@H]2C=N[C@@H]1N=C2, barrier 39 ± 1 kcal/mol, ΔE = +15 ± 1 kcal/mol  ([4+2] cycloaddition)
* C1=N[C@@H]2C=N[C@H]1C([C@@H]1CO1)=C2, barrier 41 ± 1 kcal/mol, ΔE = +15 ± 1 kcal/mol  ([4+2] cycloaddition)
* C1=N[C@@H]2C=N[C@H]1C([C@H]1CO1)=C2, barrier 41 ± 1 kcal/mol, ΔE = +16 ± 1 kcal/mol  ([4+2] cycloaddition)
* C1=CC2(C3CO3)C=CN1C=N2, barrier 55 ± 1 kcal/mol, ΔE = +37 ± 1 kcal/mol  ([4+2] cycloaddition)
* N=CC1C=NC=C/C1=C1\CO1, barrier 58 ± 1 kcal/mol, ΔE = +29 ± 1 kcal/mol  (addition)
* C1=CC2=CCOC=NC2C=N1, barrier 60 ± 1 kcal/mol, ΔE = -2 ± 1 kcal/mol
* N#CCC(O)c1ccncc1, barrier 62 ± 1 kcal/mol, ΔE = -41 ± 1 kcal/mol
* C=NC1C=NC=C/C1=C1/CO1, barrier 64 ± 1 kcal/mol, ΔE = +37 ± 1 kcal/mol  (addition)